Computed barriers and reaction energies (gas phase, electronic energies; products apart; closed-shell steps only; from a machine-learned potential)

CCC(F)C(C)(C)[NH:1][SH:2] → CCC(F)C(C)(C)[NH2+:1][S-:2] ([1,2] hydrogen shift): broken S2–H3; formed N1–H3; barrier 41.9 ± 0.6 kcal/mol   ΔE 9.2 ± 0.6 kcal/mol

CC(C)(NS)[CH:2]([CH2:1]C)[F:3] → CC(C)(NS)/[CH:2]=[CH:1]/C.[FH:3] (loss of hydrogen fluoride): broken C1–H4, C2–F3; formed F3–H4; barrier 57.7 ± 0.6 kcal/mol   ΔE 13.9 ± 0.6 kcal/mol

CC(C)(NS)[CH:2]([CH2:1]C)[F:3] → CC(C)(NS)/[CH:2]=[CH:1]\C.[FH:3] (loss of hydrogen fluoride): broken C1–H4, C2–F3; formed F3–H4; barrier 65.3 ± 0.6 kcal/mol   ΔE 18.1 ± 0.6 kcal/mol

CN[C:1](=C=C(C)[OH:3])[F:2] → CN[C:1]#CC(C)=[O:3].[FH:2] (loss of hydrogen fluoride): broken C1–F2, O3–H4; formed F2–H4; barrier 25.4 ± 0.6 kcal/mol   ΔE 6.4 ± 0.6 kcal/mol

CC(=C=C(F)[NH:1]C)[OH:2] → CC(=C=C(F)[NH2+:1]C)[O-:2] ([1,5] hydrogen shift): broken O2–H3; formed N1–H3; barrier 31.9 ± 0.6 kcal/mol   ΔE 28.9 ± 0.6 kcal/mol

CC(O)=C=[C:2]([NH:1]C)[F:3] → CC(O)=C=[C:2]=[N:1]C.[FH:3] (loss of hydrogen fluoride): broken N1–H4, C2–F3; formed F3–H4; barrier 37.6 ± 0.6 kcal/mol   ΔE 12.2 ± 0.6 kcal/mol

CC(O)=[C:2]=C(F)[NH:1]C → C/C(O)=[CH:2]\C(F)=[N:1]\C ([1,3] hydrogen shift): broken N1–H3; formed C2–H3; barrier 39.4 ± 0.6 kcal/mol   ΔE -25.9 ± 0.6 kcal/mol

CN[C:1](=C=[C:3](C)O)[F:2] → CN[C:1]#C[C:3](C)(O)[F:2] ([1,3] shift of a group): broken C1–F2; formed F2–C3; barrier 43.4 ± 0.6 kcal/mol   ΔE 2.3 ± 0.6 kcal/mol

CCC[C@H](OC)[C@H](O)[C@H:1]1N[S:2]1 → CCC[C@H](OC)[C@H](O)/[CH:1]=[NH+]\[S-:2] (ring opening): broken C1–S2; barrier 35.3 ± 0.8 kcal/mol   ΔE -3.5 ± 0.8 kcal/mol

CCC[C@H](OC)[C@H](O)[C@H:1]1[NH:2][S:3]1 → CCC[C@H](OC)[C@H](O)[C:1](=[NH:2])[SH:3] (rearrangement): broken C1–H4, N2–S3; formed S3–H4; barrier 52.0 ± 2.1 kcal/mol   ΔE -19.1 ± 0.8 kcal/mol

CC[SiH2][C:1](N)([CH3:2])[CH2:3]C(F)=[NH:4] → CC[SiH2][C:1](N)=[CH2:2].FC(=[CH2:3])[NH2:4] (fragmentation): broken C1–C3, C2–H5; formed N4–H5; barrier 55.9 ± 0.7 kcal/mol   ΔE 27.5 ± 0.7 kcal/mol

CC[SiH2:1]C(C)(N)C[C:2](F)=[NH:3] → CC[Si@@H:1]1[C@@](C)(N)C[C@@H:2](F)[NH:3]1 (rearrangement): broken Si1–H4; formed Si1–N3, C2–H4; barrier 62.4 ± 0.7 kcal/mol   ΔE -30.3 ± 0.7 kcal/mol

C[CH2:1][SiH2:2][C:3](C)(CC(=N)F)[NH2:4] → C[CH2:1][C:3](C)(CC(=N)F)[SiH2:2][NH2:4] (rearrangement): broken C1–Si2, C3–N4; formed C1–C3, Si2–N4; barrier 71.5 ± 0.7 kcal/mol   ΔE -21.6 ± 0.7 kcal/mol

CC[SiH2][C:1](CC(=N)F)([CH3:2])[NH2:3] → CC[SiH2][C:1](CC(=N)F)=[CH2:2].[NH3:3] (loss of ammonia): broken C1–N3, C2–H4; formed N3–H4; barrier 74.3 ± 0.7 kcal/mol   ΔE 13.6 ± 0.7 kcal/mol